Calculated reactions, lowest barriers found (gas phase, electronic energies; products apart; from a machine-learned potential)

Reactions of COC(N=N)N(C)P(O)Cl
  COC(N=N)N(C)P=O.Cl   barrier 115 ± 3 kJ/mol; ΔE = 77 ± 3 kJ/mol  (loss of hydrogen chloride)
  COC[NH+](C)P([O-])Cl.N#N   barrier 134 ± 3 kJ/mol; ΔE = -205 ± 3 kJ/mol  (loss of nitrogen)
  C=NP(O)Cl.CO/C=N\N   barrier 181 ± 3 kJ/mol; ΔE = 47 ± 3 kJ/mol


Reactions of C=N[C@@H](CCC)[C@@H](F)/N=C\C
  CCC/C=N/CC(C)/N=C\F   barrier 125 ± 3 kJ/mol; ΔE = -33 ± 3 kJ/mol  ([3,3] sigmatropic shift)
  CCC/C=N/CC(C)/N=C/F   barrier 182 ± 3 kJ/mol; ΔE = -35 ± 3 kJ/mol  ([3,3] sigmatropic shift)


Reactions of NC(=C=CC(O)O)CO
  NC1(/C=C\C(O)O)CO1   barrier 160 ± 3 kJ/mol; ΔE = -11 ± 3 kJ/mol
  C=O.NC#CCC(O)O   barrier 187 ± 3 kJ/mol; ΔE = 91 ± 3 kJ/mol  (loss of formaldehyde)
  C#CC(N)CO.O=CO   barrier 188 ± 3 kJ/mol; ΔE = 17 ± 3 kJ/mol  (loss of formic acid)
  NC(=C=CC=O)CO.O   barrier 198 ± 3 kJ/mol; ΔE = 32 ± 3 kJ/mol  (loss of water)
  C=O.NC=C=CC(O)O   barrier 381 ± 3 kJ/mol; ΔE = 94 ± 3 kJ/mol  (loss of formaldehyde)


Reactions of N=CSC1=C(C=S)OCN1
  N=CS/C=C1/OCNC1=S   barrier 115 ± 3 kJ/mol; ΔE = -59 ± 3 kJ/mol  ([1,5] shift of a group)
  C1=C2OCN[C@@]23S[C@H]3NS1   barrier 118 ± 3 kJ/mol; ΔE = -1 ± 3 kJ/mol
  N[C@@H]1SC2=NCO[C@@]21C=S   barrier 126 ± 9 kJ/mol; ΔE = 41 ± 3 kJ/mol
  C#N.S=CC1OCNC1=S   barrier 135 ± 3 kJ/mol; ΔE = 8 ± 3 kJ/mol  (loss of hydrogen cyanide)
  N=CSC(=N)C1=CSCO1   barrier 217 ± 3 kJ/mol; ΔE = -10 ± 3 kJ/mol  ([1,5] shift of a group)
  N=C1SC=C2OCNC2S1   barrier 218 ± 3 kJ/mol; ΔE = -56 ± 3 kJ/mol
  N=C([S-])C1=[NH+]CO/C1=C/S   barrier 225 ± 3 kJ/mol; ΔE = 34 ± 3 kJ/mol


Reactions of CO/C(C)=C(\C)C(C)C=N
  C=C(OC)[C@]1(C)[C@H](C)[C@@H]1N   barrier 159 ± 3 kJ/mol; ΔE = 37 ± 3 kJ/mol
  C=C1[C@@H](C)[C@@H](N)[C@@]1(C)OC   barrier 215 ± 3 kJ/mol; ΔE = 28 ± 3 kJ/mol
  CO[C@@]1(C)NC=C(C)[C@H]1C   barrier 273 ± 3 kJ/mol; ΔE = -67 ± 3 kJ/mol
  CO/C(C)=C(C)/C(C)=C/N   barrier 294 ± 3 kJ/mol; ΔE = -6 ± 3 kJ/mol  ([1,3] hydrogen shift)


Reactions of C=CC(F)(F)SS
  CC1S(=S)C1(F)F   barrier 106 ± 2 kJ/mol; ΔE = 72 ± 2 kJ/mol
  FC(F)=CC[SH]=S   barrier 129 ± 2 kJ/mol; ΔE = 92 ± 2 kJ/mol  ([2,3] sigmatropic shift)
  C=CC(F)=S=S.F   barrier 180 ± 2 kJ/mol; ΔE = 80 ± 2 kJ/mol  (loss of hydrogen fluoride)